Computed barriers and reaction energies (gas phase, no zero-point energy; reactants and products apart; closed-shell steps only)

O=C1C=CON1.S=C1C(=[S:1])[NH:2]1 → O=C1C=CON1.S=C1C([SH:1])=[N:2]1 (hydrogen shift, carried by another molecule): broken N2–H3; formed S1–H3; barrier 27 ± 3 kJ/mol, ΔE = -10 ± 3 kJ/mol


CN(C)[CH2:1]C.OC(C1=[CH:3]C1)=[CH2:2] → CN(C)[CH:1](C)[CH2:2]C(O)=C1C[CH2:3]1 (addition): broken C1–H4; formed C1–C2, H4–C3; barrier 156 ± 9 kJ/mol, ΔE = -130 ± 3 kJ/mol


CC[C:2]1([NH:3][OH:4])OCNC1=[CH2:1] → CC[C:2]1=C([CH3:1])NCO1.[NH:3]=[O:4] (fragmentation): broken C2–N3, O4–H5; formed C1–H5; barrier 206 ± 3 kJ/mol, ΔE = 142 ± 3 kJ/mol

C=C1NC[O:1][C:2]1(CC)[NH:3]O → C=C(NC[OH:1])/[C:2](CC)=[N:3]/O (rearrangement): broken O1–C2, N3–H4; formed O1–H4; barrier 228 ± 3 kJ/mol, ΔE = -10 ± 3 kJ/mol

C=C1C(CC)(NO)[O:3][CH2:2][NH:1]1 → C=C(C(CC)(NO)[OH:3])[N:1]=[CH2:2] (rearrangement): broken N1–H4, C2–O3; formed O3–H4; barrier 263 ± 3 kJ/mol, ΔE = 39 ± 3 kJ/mol

CCC1(NO)OC[NH:2]C1=[CH2:1] → CCC1(NO)OC[N:2]=C1[CH3:1] (rearrangement): broken N2–H3; formed C1–H3; barrier 313 ± 3 kJ/mol, ΔE = -43 ± 3 kJ/mol

CC[C:4]1(NO)C(=[CH2:1])N[CH2:2][O:3]1 → CC/[C:4](NO)=C(/N[CH:2]=[O:3])[CH3:1] (rearrangement): broken C2–H5, O3–C4; formed C1–H5; barrier 337 ± 3 kJ/mol, ΔE = -47 ± 3 kJ/mol

C=C1NCOC1([CH2:1]C)[NH:2][OH:3] → C=C1NCO[C@]12[C@@H:1](C)[NH:2]2.[OH2:3] (loss of water): broken C1–H4, N2–O3; formed C1–N2, O3–H4; barrier 381 ± 9 kJ/mol, ΔE = -26 ± 3 kJ/mol